Isomers by computed energy, kcal/mol (gas phase, no zero-point energy; best shapes found; machine-learned potential)

isomer,energy
CN(C)C(=O)CF,0.0
C/N=C(\CF)OC,17.9 ± 0.5
CN(C)/C(O)=C\F,26.6 ± 0.5
CN(C)C1(F)CO1,29.7 ± 0.5
C[NH+](C)/C([O-])=C\F,38.6 ± 0.5
C[NH+](C)/C([O-])=C/F,41.5 ± 0.5

isomer,energy
C=C(F)/C(C=S)=C(\C)[SiH2]C=O,0.0
C=C(F)C(=C=S)C(=C)[SiH2]CO,7.2 ± 0.8
C=C(F)C(=C=S)C1(C)OC[SiH2]1,15.3 ± 0.8
C=C(F)/C(=C\[S-])[C@@]1(C)[O+]2C[Si@@H]21,54.0 ± 2.1

isomer,energy
CCSC1O[SiH2]CN1C,0.0
CCSC(=O)N(C)C[SiH3],11.0 ± 0.6
CCS/C(=N\C)OC[SiH3],35.2 ± 0.6

isomer,energy
CN1CC(C)(O)CC1=O,0.0
CC(=O)CN(C)C(C)=O,7.4 ± 0.6
C=C(O)CN(C)C(C)=O,20.3 ± 0.6
C=C1CN(C)C(C)(O)O1,26.7 ± 0.6
C/N=C(\C)OCC(C)=O,26.8 ± 0.6
C=C(O)N(C)CC(C)=O,32.2 ± 0.6